Calculated relative energies of isomers, kcal/mol (gas phase, no zero-point energy; best shapes found; machine-learned potential, ±0.5 kcal/mol)

O=C=CN/N=C/NS[SiH3]  0
C#CO/C(=N/N)NS[SiH3]  29
C#COC(N=N)NS[SiH3]  35

CC(F)C=C=O  0
O=C1CC(F)C1  1
C=C(O)/C=C/F  7
OC1=CC(F)C1  13